Easiest reactions found, calculated (gas phase, electronic energies; products apart)

{"reactant": "CC(C)(N)NCO", "reactions_kj_mol": [{"product": "C=O.CC(C)(N)N", "reaction_energy": 69, "barrier": 170, "error": 2, "type": "loss of formaldehyde"}, {"product": "CC(C)=NCO.N", "reaction_energy": 49, "barrier": 218, "error": 2, "type": "loss of ammonia"}, {"product": "C=NC(C)(C)N.O", "reaction_energy": 47, "barrier": 219, "error": 2, "type": "loss of water"}, {"product": "CC(C)=N.NCO", "reaction_energy": 54, "barrier": 252, "error": 2}, {"product": "C=C(C)NCO.N", "reaction_energy": 60, "barrier": 311, "error": 2, "type": "loss of ammonia"}]}

{"reactant": "CCC(=C=O)C(C)=C(C)C", "reactions_kj_mol": [{"product": "CCC1=C(C)C(C)(C)C1=O", "reaction_energy": -35, "barrier": 108, "error": 2, "type": "ring closure (ring of 4)"}]}

{"reactant": "CC1N=C(N=C=C=S)C1=S", "reactions_kj_mol": [{"product": "C/C=N/C(=C=S)N=C=C=S", "reaction_energy": -3, "barrier": 116, "error": 9, "type": "ring opening"}, {"product": "CC1C(=S)C2=NC#CSN21", "reaction_energy": 123, "barrier": 164, "error": 9, "type": "ring closure (ring of 6)"}]}

{"reactant": "COOC/C=C/CF", "reactions_kj_mol": [{"product": "CO.O=C/C=C/CF", "reaction_energy": -216, "barrier": 167, "error": 9, "type": "loss of methanol"}]}